Isomers, calculated energies in kJ/mol (gas phase, electronic energies; best shapes found; from a machine-learned potential, ±2 kJ/mol)

CCC(=S)NO  0
CC/C(S)=N\O  18
CC/C(S)=[NH+]\[O-]  63

---

CCC(C=N)C(=O)C(C)=S  0
CC[C@H](C=N)[C@]1(C)SC1=O  1
CC/C=C\NSC(C)=C=O  63